Addition, calculated barrier and reaction energy (electronic energies, gas phase; relative to separate molecules; ±0.8 kcal/mol)

barrier, reaction energy in kcal/mol
C#CC(S)Cl.CC1CC=NP1 → C[C@@H]1C[C@@H](/C=C/[C@H](S)Cl)N=P1: 24.5, -40.8
CC(Cl)C1=NS1.CNNS → CNN(S)[C@@]1([C@@H](C)Cl)NS1: 29.7, -25.2
C=COC(F)=S.CCC1=C(S)C1 → C=COC(F)(S)SC1=C(CC)C1: 34.7, -5.9
C/C(=C/S)NO.CC(N)C=N → C[C@@H](N)CN[C@@](C)(C=S)NO: 36.9, -13.2
C#CC(S)Cl.CC1CC=NP1 → C[C@@H]1C=CN(/C=C/[C@H](S)Cl)P1: 39.0, -40.6
CC1=CP1CO.O=C/C(Cl)=N\O → CC1(N(O)C(Cl)=C=O)CP1CO: 44.3, -15.1
C#CC(C)(F)F.N/C(F)=C/CO → C=C(OC/C=C(/N)F)C(C)(F)F: 45.2, -38.0